Loss of methanethiol, calculated barrier and reaction energy (gas phase, electronic energies; products apart; closed-shell steps only; ±3 kJ/mol)

barrier, reaction energy in kJ/mol
CC[C@@](N)(CS)[C@H](C)CCl | CCC(=N)C(C)CCl.CS | 398 | +56
CSCC(Br)=C=N | C=C(Br)C#N.CS | 158 | -5
C[SiH2]C(=C=CO)SC | CS.C[SiH2]C#CC=O | 185 | +58
CC[C@@H](N)[C@](C)(CO)SC | C=C(CO)C(N)CC.CS | 286 | +102